Computed reactant, transition state and product (gas phase, no zero-point energy; ±6 kJ/mol)

C=N/C(O)=C1/SN1C → C=NC(=O)/C(S)=N\C

14
reactant, positions in Å
C -0.655 1.862 -1.765
N -0.633 1.098 -0.739
C -0.258 -0.221 -0.913
O 0.077 -0.638 -2.173
C -0.258 -1.030 0.146
S 0.110 -2.590 0.771
N -0.504 -1.015 1.510
C 0.505 -0.294 2.297
H -0.951 2.893 -1.618
H -0.397 1.525 -2.765
H 0.325 -1.565 -2.133
H 0.495 -0.672 3.315
H 0.200 0.752 2.293
H 1.504 -0.389 1.866

14
transition state, 54 kJ/mol above the reactant
C -0.813 1.817 -1.575
N -0.590 1.027 -0.588
C -0.181 -0.253 -0.848
O 0.014 -0.640 -2.129
C -0.104 -1.167 0.174
S 0.351 -2.813 0.205
N -0.352 -1.062 1.497
C 0.518 -0.153 2.225
H -1.119 2.830 -1.350
H -0.713 1.513 -2.614
H 0.311 -1.559 -2.121
H 0.081 0.060 3.196
H 0.672 0.759 1.645
H 1.484 -0.641 2.371

14
product, -144 kJ/mol relative to the reactant
C -1.362 1.403 -1.206
N -0.265 1.103 -0.641
C 0.349 -0.108 -0.979
O 0.880 -0.287 -2.049
C 0.333 -1.171 0.111
S 0.145 -2.817 -0.506
N 0.406 -1.025 1.366
C 0.563 0.263 2.017
H -1.819 2.360 -0.985
H -1.865 0.739 -1.908
H 0.433 -2.501 -1.773
H -0.418 0.614 2.341
H 1.013 1.033 1.394
H 1.167 0.108 2.908

Changing bonds at start, saddle and product (Å; atoms numbered as listed): O4-H11 0.96, 0.97, 2.28; S6-N7 1.85, 2.29, 2.60; S6-H11 3.09, 2.64, 1.34